Computed reactions, easiest found (gas phase, no zero-point energy; reactants and products apart; closed-shell steps only)

reaction, reaction energy, barrier (kcal/mol)
C[n+]1[pH]ccc1S[BH-]1C=NCC1=O -> Cn1pccc1S[BH-]1C=NCC1=[OH+] | -7.9 ± 0.9 | 74.9 ± 2.2
C[n+]1[pH]ccc1S[BH-]1C=NCC1=O -> C=[N+]1PCC=C1S[BH-]1C=NCC1=O | 22.4 ± 0.9 | 87.1 ± 1.0
C[n+]1[pH]ccc1S[BH-]1C=NCC1=O -> C.O=C1CN=C[BH-]1/[S+]=C1/C=CP=N1 | 29.4 ± 2.3 | 100.4 ± 2.2
C=C[C@@H](O)[C@@](C)(C=N)CN -> C=C[C@@H](O)[C@]1(C)CN[C@@H]1N | 12.4 ± 0.7 | 64.9 ± 0.7
C=C[C@@H](O)[C@@](C)(C=N)CN -> C/C=C/O.CC(=C=N)CN | 31.5 ± 0.7 | 71.5 ± 0.7
C=C[C@@H](O)[C@@](C)(C=N)CN -> C=CC(O)C(=C)CN.C=N | 33.5 ± 0.7 | 86.4 ± 2.1
C=C[C@@H](O)[C@@](C)(C=N)CN -> C=CC=O.CC(C=N)CN | 17.7 ± 0.7 | 92.6 ± 0.7
C=C[C@@H](O)[C@@](C)(C=N)CN -> C=C[C@@H](O)[C@@H](C)C=N.C=N | 28.2 ± 0.7 | 105.8 ± 0.7
C=C(N)N=C=O.O/C(Cl)=C(\F)Br -> NC1=NC(=O)[C@@](O)(Cl)[C@@](F)(Br)C1 | -55.4 ± 0.8 | 27.2 ± 0.8
C=C(N)N=C=O.O/C(Cl)=C(\F)Br -> NC1=NC(=O)[C@@](F)(Br)[C@@](O)(Cl)C1 | -51.3 ± 0.8 | 27.9 ± 0.8
C=C(N)N=C=O.O/C(Cl)=C(\F)Br -> N=C(C[C@@](O)(Cl)[C@@H](F)Br)N=C=O | -42.1 ± 0.8 | 31.5 ± 0.8